Calculated reactions, lowest barriers found (gas phase, electronic energies; reactants and products apart; closed-shell steps only; machine-learned potential)

# OC(O)C1=NN=C=CC1O

| product | barrier (kcal/mol) | reaction energy (kcal/mol) |
|---|---|---|
| N#C/C=C\O.N#CC(O)O | 6.5 ± 0.7 | -53.9 ± 0.7 |
| N#C/C=C\O.O=CO.[C-]#[NH+] | 36.4 ± 0.7 | -40.3 ± 0.7 |
| OC1=C(C(O)O)N=N[C]C1 | 43.0 ± 0.7 | 8.1 ± 2.1 |
| O.O=CC1=NN=C=CC1O | 53.7 ± 0.7 | 11.2 ± 0.7 |

---

# CB(N)O.CC(N=N)ON

| product | barrier (kcal/mol) | reaction energy (kcal/mol) |
|---|---|---|
| C.CC(/N=N\B(N)O)ON | 51.1 ± 2.1 | -5.9 ± 0.7 |

---

# C[C@@H]1[C@@H](C)N1[C@](C)(O)F

| product | barrier (kcal/mol) | reaction energy (kcal/mol) |
|---|---|---|
| CC(=O)N1[C@H](C)[C@H]1C.F | 24.0 ± 0.6 | 1.4 ± 0.6 |
| CC(=O)F.C[C@H]1N[C@@H]1C | 36.6 ± 0.6 | 5.3 ± 0.6 |
| C/C(F)=N/[C@H](C)[C@@H](C)O | 61.6 ± 0.7 | -13.6 ± 0.6 |
| C=C(F)N1[C@H](C)[C@H]1C.O | 76.9 ± 0.6 | 23.8 ± 0.6 |
| C.C[C@@H]1[C@@H](C)N1C(=O)F | 87.3 ± 0.6 | -0.1 ± 0.6 |

---

# C/C=C(\C)OC(=C=C=O)CCl

| product | barrier (kcal/mol) | reaction energy (kcal/mol) |
|---|---|---|
| CC(=O)C(C)C(=O)C#CCCl | 28.6 ± 0.8 | -11.5 ± 0.8 |
| CC#CC.O=C=CC(=O)CCl | 48.1 ± 0.8 | 5.0 ± 0.8 |
| CCC(C)=O.O=C=C=C=CCl | 58.2 ± 0.8 | 21.4 ± 0.8 |

---

# N[C@@]1(O)[SiH2][C@H]2C[C@H]2S1

| product | barrier (kcal/mol) | reaction energy (kcal/mol) |
|---|---|---|
| NC(=O)[SiH2][C@H]1C[C@H]1S | 16.9 ± 0.6 | -10.9 ± 0.6 |
| N[C]S[C@@H]1C[C@@H]1[SiH2]O | 21.5 ± 0.6 | -3.9 ± 0.6 |
| N.O=C1[SiH2][C@H]2C[C@H]2S1 | 38.2 ± 0.6 | -1.1 ± 0.6 |
| N/C(O)=[SiH]/[C@H]1C[C@H]1S | 56.5 ± 0.6 | 25.2 ± 0.6 |

---

# O=C(C#CCl)CCCl

| product | barrier (kcal/mol) | reaction energy (kcal/mol) |
|---|---|---|
| C=CCl.O=C=C=CCl | 52.2 ± 0.6 | 21.7 ± 0.6 |
| C=CC(=O)C#CCl.Cl | 60.5 ± 0.6 | 16.9 ± 0.6 |
| C=C.O=C=C=C(Cl)Cl | 63.0 ± 0.6 | 25.6 ± 0.6 |
| O/C(C#CCl)=C\CCl | 69.0 ± 0.6 | 7.8 ± 0.6 |
| O=C(Cl)C#CCCCl | 71.2 ± 0.6 | -12.4 ± 0.6 |

---

# CC(C)C(C)(S)SN

| product | barrier (kcal/mol) | reaction energy (kcal/mol) |
|---|---|---|
| CC(=S)C(C)C.NS | 37.6 ± 0.6 | 20.4 ± 0.6 |
| C[C-](C(C)C)[S+](N)S | 44.5 ± 0.6 | 34.8 ± 0.6 |
| CC(=S)SN.CCC | 75.8 ± 0.6 | 9.5 ± 0.6 |

---

# COC(C)OPO

| product | barrier (kcal/mol) | reaction energy (kcal/mol) |
|---|---|---|
| CC=O.COPO | 42.0 ± 0.5 | 13.1 ± 0.5 |
| COC(C)O.O=P | 42.9 ± 0.5 | 38.5 ± 0.5 |
| C=COC.OPO | 55.6 ± 0.5 | 19.6 ± 0.5 |
| COC(C)=O.OP | 61.1 ± 0.5 | 13.9 ± 0.5 |
| C=COPO.CO | 73.2 ± 0.5 | 24.5 ± 0.5 |